Isomers by computed energy, kcal/mol (gas phase, no zero-point energy; best shapes found; ±0.6 kcal/mol)

CC(=N)C/C(O)=C(/C)Br < C[C@]1(N)CC(=O)[C@]1(C)Br < C=C(O)C(C)(Br)C(C)=N < C[C@]1(N)C=C(O)[C@]1(C)Br
0, 1, 5, 13

CC1(C)[C@]2(CC2=O)[C@@]1(C)N < C[C@H]1COC2=C(C2)[C@@]1(C)N < CC(=N)C(C)COC1=CC1
0, 16, 18

O=CC(Cl)O[SiH3] < O=C([SiH3])C(O)Cl < OC(=[SiH2])C(O)Cl < O[C]C(O)([SiH3])Cl
0, 19, 47, 69

CC1=CC(=O)CCN1 < CC#CC(=O)CCN < CC#C/C(O)=C/CN < C=C=C=C(O)CCN
0, 40, 46, 57